Loss of methylamine: 6 computed examples (gas phase, electronic energies; products apart; closed-shell steps only; ±0.6 kcal/mol)

(reaction energy, barrier; kcal/mol)
CO[C@](C)(N)[C@@H](N)Cl → CC(=O)C(N)Cl.CN: 6.4, 69.0
CC(O)(C#CC=O)CN → CC(=O)C#CC=O.CN: 19.0, 98.4
CNC(C)CSC → C=CCSC.CN: 21.0, 72.5
CCC(C)(C)CSCN → CCC(C)(C)C=S.CN: 21.7, 58.0
CN[C@](C)(N)[C@H](C)N → CC(=N)C(C)N.CN: 15.1, 48.6
COC(N)(OC)N(C)C → CN.COC(=O)N(C)C: -15.2, 68.8